Computed reactant, transition state and product (gas phase, no zero-point energy; machine-learned potential, ±2 kcal/mol)

C=C1/C(=N/N)NC1CN=S → [NH2+]=NC1=C2CN([S-])CC2N1 (ring closure (ring of 5))

Reactant (Å):
C 1.536 1.656 -1.039
C 0.805 0.906 -0.223
C 0.962 -0.389 0.460
N 1.829 -1.314 0.409
N 1.587 -2.405 1.243
N -0.246 -0.210 1.186
C -0.582 1.002 0.405
C -1.776 0.866 -0.548
N -1.525 -0.169 -1.536
S -2.008 -1.619 -1.179
H 2.518 1.330 -1.348
H 1.163 2.597 -1.418
H 2.077 -3.198 0.861
H 0.601 -2.631 1.327
H -0.927 -0.952 1.284
H -0.759 1.869 1.041
H -2.673 0.653 0.042
H -1.891 1.810 -1.079

Transition state (Å), 21 kcal/mol above it:
C 1.006 1.126 -1.404
C 0.881 0.957 -0.044
C 0.930 -0.290 0.678
N 1.607 -1.363 0.495
N 1.270 -2.425 1.326
N -0.186 0.041 1.494
C -0.465 1.234 0.645
C -1.465 0.997 -0.476
N -0.758 0.270 -1.582
S -0.777 -1.336 -1.514
H 1.670 0.481 -1.965
H 0.735 2.064 -1.866
H 1.665 -3.263 0.928
H 0.267 -2.545 1.423
H -0.927 -0.645 1.584
H -0.634 2.144 1.216
H -2.324 0.407 -0.159
H -1.808 1.946 -0.891

Product (Å), at 10 kcal/mol:
C 0.760 0.981 -1.506
C 0.885 0.966 -0.030
C 0.928 -0.266 0.712
N 1.622 -1.333 0.550
N 1.313 -2.378 1.403
N -0.186 0.069 1.535
C -0.470 1.244 0.667
C -1.424 1.004 -0.491
N -0.578 0.326 -1.516
S -0.718 -1.287 -1.751
H 1.472 0.352 -2.026
H 0.697 1.974 -1.947
H 1.676 -3.229 1.003
H 0.320 -2.480 1.577
H -0.920 -0.616 1.665
H -0.635 2.165 1.220
H -2.272 0.364 -0.267
H -1.778 1.948 -0.911

Bond lengths, start to saddle to product (Å; atoms in order): C1–N9 3.60, 1.97, 1.49